Computed reactions, easiest found (gas phase, electronic energies; products apart; from a machine-learned potential, ±0.7 kcal/mol)

{
 "reactant": "C=CC(O)(CC)CS[SiH2]C",
 "reactions_kcal_mol": [
  {
   "product": "C=C[C@@]1(CC)CS[Si@H](C)O1.[H][H]",
   "reaction_energy": -15,
   "barrier": 41,
   "type": "loss of hydrogen"
  },
  {
   "product": "CC[C@@]1(O)CC[Si@@H](C)SC1",
   "reaction_energy": -27,
   "barrier": 55
  },
  {
   "product": "C/C=C(\\O)CS[SiH2]C.C=C",
   "reaction_energy": 23,
   "barrier": 61,
   "type": "loss of ethylene"
  },
  {
   "product": "C=C/C(=C\\C)CS[SiH2]C.O",
   "reaction_energy": 12,
   "barrier": 76,
   "type": "loss of water"
  },
  {
   "product": "C=CC(=O)CC.C[SiH2]SC",
   "reaction_energy": 11,
   "barrier": 87
  },
  {
   "product": "C=C.CCC(=O)CS[SiH2]C",
   "reaction_energy": 13,
   "barrier": 89,
   "type": "loss of ethylene"
  },
  {
   "product": "C=CC(=O)CS[SiH2]C.CC",
   "reaction_energy": 11,
   "barrier": 91,
   "type": "loss of ethane"
  },
  {
   "product": "C[SiH2]SCC1(O)CCCC1",
   "reaction_energy": -16,
   "barrier": 104
  }
 ]
}